Ring closure (ring of 5): 4 computed examples (electronic energies, gas phase; closed-shell steps only)

barrier, reaction energy in kcal/mol
- N=C1C(N)=C1C=S → NC1=C2NSC=C12: 55 ± 1, 49 ± 1
- C=C=C[C@H](N)[C@@H](C)N → C=C1[CH-][C@H](N)[C@@H](C)[NH2+]1: 34 ± 1, 22 ± 1
- N#Cc1ccc(/C=C(\[O-])N=[N+]=[N-])cc1 → N#Cc1ccc(/C=C2/N=N[N-]O2)cc1: 18 ± 1, 13 ± 1
- C#CN(C#CCF)C(=O)CO → O=C(CO)[N+]1=C=CC(CF)=[C-]1: 67 ± 2, 23 ± 2